Isomers by computed energy, kJ/mol (gas phase, no zero-point energy; best shapes found; machine-learned potential, ±3 kJ/mol)

isomer,energy
CC/C(CC=N)=N/CCO,0
CCC(=C\CN)/N=C/CO,22
CCC(=C\NC)/N=C/CO,34
CC/C(=N/CCO)C1CN1,72

isomer,energy
CCOC1=NC=CNC1,0
CCOC1C=NC=CN1,38
CCOC1CN=CC=N1,48
CCO[C@@H]1C=N[C@@H]2CN21,115
CCON1C=CN=CC1,197
C1=NCC2OCC[NH+]2[CH-]1,199